Isomers, calculated energies in kcal/mol (gas phase, no zero-point energy; best shapes found; machine-learned potential)

O=C1C[C@@H](F)[C@@H](Br)O1 < O=C(/C=C\F)OCBr < OC(=C=CF)OCBr
0.0, 19.0 ± 0.6, 60.3 ± 0.6

CN1CCC1C=N < C=NC1CCN1C < CCN(C)C1=NC1 < CNCCC1=NC1 < CN1CCC12CN2
0.0, 7.1 ± 0.5, 9.6 ± 0.5, 15.5 ± 0.5, 16.0 ± 0.5

CC(=O)O/C=C/C(=O)OCC(N)=O < CC(=O)O/C=C/C(=O)NC(=O)CO < CC(=O)O/C=C/C1(O)NC(=O)CO1
0.0, 8.0 ± 0.9, 8.6 ± 0.9

C#CCCOC(=O)/C=C/Br < O=C1OCC=C=CC1CBr < Br/C=C/C1OC=C=CCO1 < BrC1C=C2OC=C1CCO2
0.0, 3.9 ± 0.7, 36.4 ± 0.7, 70.1 ± 0.7

C=CC(=O)OCC(C)=O < C=C1COC(=O)CCO1 < C=CC(=O)OCC(=C)O < C=CC1(O)OC=C(C)O1 < C=CC1(O)OCC(=C)O1 < C=C=C1OCC(C)(O)O1 < CC(=O)COC1=CCO1 < C=C=C(O)OCC(C)=O
0.0, 10.7 ± 0.4, 11.9 ± 0.4, 19.4 ± 0.4, 19.8 ± 0.4, 39.1 ± 0.4, 42.4 ± 0.4, 44.6 ± 0.4

C=CN(CC#[N+][S-])B(C)O < C=C1C(N=S)CN1B(C)O < C#CN(C/C=N/S)B(C)O
0.0, 19.2 ± 2.1, 19.4 ± 2.1

CC(C)(NS)C(N)=O < CC(C)(NS)C(=N)O < CC1(C)N(S)C1(N)O
0.0, 12.7 ± 0.6, 33.6 ± 0.6

CC(=O)/C=C/C(=O)OCc1ccc(Cl)cc1 < O=C(/C=C/C1CO1)OCc1ccc(Cl)cc1 < O=C(C=C=CCO)OCc1ccc(Cl)cc1
0.0, 27.8 ± 1.1, 29.7 ± 1.1

C=N[C@@H]1NCC[C@@H]1C < C/N=C/C(C)CC=N < C=CCCN/C=N\C < C=N/C=N\CCCC < C/C=C/CN/C=N\C
0.0, 4.7 ± 0.6, 10.3 ± 0.6, 10.5 ± 0.6, 12.3 ± 0.6

CN1C[C@@H](F)S[C@@]1(C)C=N < CN(/C=C\F)C(C)(S)C=N < C/[N+](=C\CF)C(C)([S-])C=N
0.0, 21.9 ± 0.7, 32.7 ± 0.7